C#CCOC with 13 partners: lowest calculated barriers found (electronic energies, gas phase; reactants and products apart; closed-shell steps only)

barrier and reaction energy in kcal/mol
methanol → C=C(COC)OC   47.5 ± 0.3   -35.9 ± 0.3
phosphine → C=C(P)COC   50.1 ± 0.4   -39.1 ± 0.4
1,3-butadiene → COCC1=CCC=CC1   22.7 ± 0.4   -61.3 ± 0.4
trimethylphosphine → C#CCO.CCP(C)C   97.3 ± 2.1   -8.5 ± 0.6
N,N-dimethylvinylamine → COC=C=CCCN(C)C   29.8 ± 0.7   -23.5 ± 0.7
acetic acid → C=C(COC)OC(C)=O   29.9 ± 0.4   -28.3 ± 0.4
formic acid → C=C(COC)OC=O   31.0 ± 0.3   -28.0 ± 0.3
hydrogen bromide → C=C(Br)COC   35.6 ± 0.5   -33.9 ± 0.5
hydrogen fluoride → C=C(F)COC   47.6 ± 0.4   -28.0 ± 0.4
dimethylborane → COC/C=C/B(C)C   4.2 ± 0.6   -50.8 ± 0.6
methylenetrimethylphosphorane → COCC1=CP(C)(C)(C)C1   23.6 ± 0.7   -28.7 ± 0.7
methylborane → CB/C=C/COC   -0.6 ± 0.5   -51.2 ± 0.5
2-methoxybutadiene → COCC1=CCC=C(OC)C1   26.4 ± 0.5   -61.3 ± 0.4